Lowest calculated barriers found (electronic energies, gas phase; reactants and products apart)

From C[C@H]1NCCC(=O)[C@@H]1F

| product | reaction energy (kcal/mol) | barrier (kcal/mol) | kind |
|---|---|---|---|
| C=N[C@H](C)[C@@H](F)C(=C)O | 22.1 ± 0.6 | 51.0 ± 0.6 |  |
| C=CNCC/C(O)=C\F | 32.2 ± 0.6 | 53.9 ± 0.6 |  |
| CC1[NH2+]CCC([O-])=C1F | 49.9 ± 0.6 | 61.2 ± 0.6 | hydrogen shift |
| CC1=CC(=O)CCN1.F | -3.4 ± 0.6 | 64.2 ± 0.7 | loss of hydrogen fluoride |
| C/C(=C\F)NCCC=O | 23.0 ± 0.6 | 69.8 ± 0.6 |  |
| C[C@@H]1[C@@H](F)[C@@]2(O)CCN12 | 36.6 ± 0.6 | 78.1 ± 0.6 |  |
| C[C@@H]1[C@@H](F)[C@]2(O)CCN12 | 38.3 ± 0.7 | 82.2 ± 0.6 |  |
| C.O=C1CCN=CC1F | 20.6 ± 0.6 | 90.6 ± 2.1 | loss of methane |
| C=N[C@H](C)[C@@H](F)C(C)=O | 15.3 ± 0.6 | 104.1 ± 0.6 |  |

From C[C@H]1C[C@@]1(C)C(=O)F

| product | reaction energy (kcal/mol) | barrier (kcal/mol) | kind |
|---|---|---|---|
| C=CC/C(C)=C(\O)F | 20.5 ± 0.6 | 43.1 ± 0.6 |  |
| CC(=C=O)CC(C)F | 13.9 ± 0.6 | 66.0 ± 0.6 |  |
| C/C=C\C(C)=C(/O)F | 16.6 ± 0.6 | 68.3 ± 2.1 |  |
| C=CC/C(C)=C(/O)F | 21.9 ± 0.6 | 69.1 ± 0.6 |  |
| C[C@H]1C[C@]2(C)O[C@]12F | 35.3 ± 0.6 | 70.6 ± 0.6 |  |
| CC(=C=O)C(C)CF | 17.4 ± 0.6 | 71.8 ± 0.6 |  |
| C[C@H]1C[C@@]1(C)F.[C-]#[O+] | 21.6 ± 0.6 | 98.5 ± 0.6 | loss of carbon monoxide |

From CCC1N=C(S)OC1=O

| product | reaction energy (kcal/mol) | barrier (kcal/mol) | kind |
|---|---|---|---|
| CCC1NC(=S)OC1=O | -8.3 ± 0.6 | 33.9 ± 0.6 | [1,3] hydrogen shift |
| CCC(N=C=S)C(=O)O | -3.7 ± 0.6 | 52.9 ± 0.6 |  |
| CC/C(C=O)=N/C(=O)S | 18.2 ± 0.6 | 54.7 ± 0.6 |  |
| CCC(=C=O)NC(=O)S | 19.3 ± 0.6 | 65.4 ± 0.6 |  |

From NC(O)(C(=O)Cl)C1C=C1

| product | reaction energy (kcal/mol) | barrier (kcal/mol) | kind |
|---|---|---|---|
| N.O=C(Cl)C(=O)C1C=C1 | 10.9 ± 0.6 | 39.2 ± 0.6 | loss of ammonia |
| C1=CC1.NC(=O)C(=O)Cl | 4.6 ± 0.6 | 46.0 ± 0.7 |  |
| N=C(C(=O)Cl)C1C=C1.O | 12.1 ± 0.6 | 58.6 ± 0.6 | loss of water |

From C#CC(S)PO.CC[SiH2]O

| product | reaction energy (kcal/mol) | barrier (kcal/mol) | kind |
|---|---|---|---|
| C#CC(P)S.CC[SiH](O)O | -25.0 ± 0.7 | 35.0 ± 0.7 |  |
| CC[Si@H](O)/C=C/[C@H](S)PO | -46.6 ± 0.7 | 46.0 ± 0.7 | addition |
| CC[SiH2]O/C=C/C(S)PO | -29.4 ± 0.7 | 54.2 ± 0.7 | addition |
| C=C(O[SiH2]CC)C(S)PO | -31.1 ± 0.7 | 59.3 ± 0.7 | addition |
| CC[SiH2]OC[C-]1[SH+]C1PO | 26.3 ± 0.7 | 76.8 ± 0.7 |  |

From C#CB(N)CC.CNCSCS

| product | reaction energy (kcal/mol) | barrier (kcal/mol) | kind |
|---|---|---|---|
| C=C(SCSCNC)B(N)CC | -31.4 ± 0.8 | 48.8 ± 0.8 | addition |